Calculated start, saddle point and product (gas phase, no zero-point energy; ±0.02 eV)

FC[C@@H]1CCC=C[C@H]1[SiH3] → FC[C@@H]1CCC[C@H]2[SiH2][C@@H]12

22
reactant, positions in Å
C 0.50 2.13 0.07
C 0.28 1.38 -1.02
C -0.09 -0.07 -0.99
C -0.15 -0.64 0.45
C -0.65 0.40 1.44
C 0.27 1.62 1.46
Si 1.15 -0.99 -2.06
C -1.04 -1.86 0.46
F -1.03 -2.45 1.72
H 0.81 3.16 -0.06
H 0.41 1.83 -2.00
H -1.07 -0.20 -1.47
H 0.85 -0.96 0.76
H -0.72 -0.04 2.43
H -1.65 0.72 1.15
H 1.23 1.36 1.92
H -0.16 2.41 2.07
H 2.51 -0.80 -1.51
H 0.86 -2.44 -2.11
H 1.10 -0.45 -3.44
H -2.08 -1.58 0.24
H -0.72 -2.62 -0.26

22
transition state, 2.49 eV above the reactant
C 0.88 1.65 -0.22
C -0.10 1.13 -1.10
C -0.21 -0.32 -1.00
C -0.40 -0.88 0.43
C -0.39 0.25 1.45
C 0.79 1.19 1.24
Si 1.61 -0.58 -1.72
C -1.71 -1.64 0.47
F -1.91 -2.18 1.73
H 1.18 2.68 -0.37
H -0.38 1.63 -2.01
H -0.90 -0.76 -1.72
H 0.40 -1.59 0.67
H -0.38 -0.16 2.46
H -1.32 0.82 1.33
H 1.72 0.70 1.55
H 0.67 2.07 1.88
H 1.86 0.86 -0.61
H 1.76 -1.93 -2.38
H 1.72 0.38 -2.84
H -2.55 -0.97 0.26
H -1.72 -2.46 -0.24

22
product, 0.58 eV relative to the reactant
C 0.55 1.86 -0.49
C 0.33 0.74 -1.49
C -0.23 -0.63 -0.99
C -0.31 -0.88 0.52
C -0.35 0.41 1.33
C 0.79 1.34 0.92
Si 1.42 -0.72 -1.83
C -1.51 -1.75 0.79
F -1.58 -2.11 2.13
H -0.35 2.48 -0.46
H -0.18 1.06 -2.39
H -1.12 -0.96 -1.53
H 0.57 -1.44 0.86
H -0.29 0.17 2.39
H -1.30 0.92 1.16
H 1.74 0.80 0.97
H 0.87 2.18 1.61
H 1.36 2.50 -0.82
H 1.56 -1.19 -3.21
H 2.57 -1.00 -0.96
H -2.43 -1.21 0.55
H -1.47 -2.67 0.20

Bond lengths, start to saddle to product (Å; atoms in order): Si7-H18 1.48, 1.84, 3.38; C1-H18 3.89, 1.32, 1.09; C2-Si7 2.74, 2.50, 1.85


C1=CC(c2ccco2)CCC1 → CC/C=C\C=C\c1ccco1

23
reactant, positions in Å
C -0.25 -2.33 0.49
C -0.04 -1.45 -0.49
C 0.56 -0.08 -0.28
C 0.58 0.28 1.21
C 1.07 -0.89 2.05
C 0.12 -2.07 1.92
C -0.14 0.95 -1.09
C 0.29 1.86 -2.00
C -0.87 2.60 -2.41
C -1.91 2.08 -1.72
O -1.48 1.08 -0.90
H -0.71 -3.28 0.25
H -0.32 -1.70 -1.51
H 1.60 -0.10 -0.64
H 1.20 1.17 1.36
H -0.44 0.55 1.51
H 2.07 -1.18 1.70
H 1.17 -0.59 3.09
H -0.79 -1.88 2.50
H 0.57 -2.97 2.35
H 1.30 1.99 -2.34
H -0.92 3.40 -3.13
H -2.96 2.30 -1.68

23
transition state, 3.96 eV above the reactant
C -0.35 -2.08 0.87
C -0.63 -1.26 -0.23
C -0.06 -0.06 -0.57
C 1.08 0.20 2.73
C 1.75 -0.92 1.97
C 0.54 -1.84 1.97
C -0.54 0.79 -1.61
C -0.07 1.99 -2.09
C -0.98 2.41 -3.10
C -1.93 1.44 -3.17
O -1.68 0.45 -2.27
H -1.06 -2.88 1.04
H -1.46 -1.58 -0.85
H 0.79 0.34 -0.02
H 1.35 0.42 3.75
H 0.57 0.98 2.17
H 2.13 -0.66 0.98
H 2.57 -1.35 2.53
H -0.06 -1.03 2.71
H 0.67 -2.70 2.62
H 0.82 2.49 -1.75
H -0.94 3.30 -3.69
H -2.82 1.33 -3.76

23
product, 0.67 eV relative to the reactant
C -0.70 -1.99 1.01
C -0.88 -1.18 -0.19
C -0.52 0.11 -0.33
C 1.60 -0.03 2.78
C 1.59 -1.17 1.77
C 0.34 -1.99 1.86
C -0.75 0.89 -1.52
C -0.52 2.20 -1.80
C -0.99 2.43 -3.13
C -1.47 1.23 -3.56
O -1.34 0.28 -2.60
H -1.49 -2.70 1.21
H -1.41 -1.65 -1.01
H -0.06 0.64 0.48
H 2.54 0.53 2.74
H 0.78 0.67 2.60
H 1.71 -0.78 0.76
H 2.45 -1.82 1.97
H 1.49 -0.41 3.80
H 0.29 -2.67 2.70
H -0.07 2.92 -1.13
H -0.97 3.34 -3.69
H -1.92 0.91 -4.48

Bond lengths, start to saddle to product (Å; atoms in order): C3-C4 1.53, 3.49, 3.77; C6-H19 1.09, 1.26, 2.75; C4-H19 2.87, 1.68, 1.09


CN/N=C(/C)F → C[C]/N=N/C.F (loss of hydrogen fluoride)

13
reactant, positions in Å
C 2.30 -0.39 0.52
N 1.09 -0.73 -0.22
N 0.19 0.32 -0.20
C -1.03 0.05 -0.32
C -2.14 1.03 -0.40
F -1.45 -1.24 -0.40
H 2.11 -0.18 1.57
H 2.75 0.48 0.06
H 2.99 -1.23 0.44
H 0.67 -1.59 0.09
H -1.72 2.03 -0.36
H -2.83 0.88 0.43
H -2.69 0.90 -1.33

13
transition state, 2.22 eV above the reactant
C 2.21 -0.58 0.75
N 1.19 -0.50 -0.27
N 0.36 0.55 -0.13
C -0.78 0.75 -0.29
C -2.14 1.15 -0.52
F -0.96 -1.55 -0.56
H 1.79 -0.67 1.76
H 2.87 0.28 0.71
H 2.79 -1.48 0.54
H 0.37 -1.27 -0.37
H -2.20 1.95 -1.26
H -2.62 1.45 0.40
H -2.61 0.24 -0.90

13
product, 1.29 eV relative to the reactant
C 1.78 -0.59 0.93
N 0.78 -0.81 -0.11
N 0.01 0.16 -0.26
C -0.65 1.09 -0.59
C -1.96 1.72 -0.32
F 0.46 -3.00 -1.56
H 1.33 -0.54 1.92
H 2.34 0.33 0.74
H 2.47 -1.43 0.90
H 0.58 -2.21 -1.05
H -2.11 2.59 -0.94
H -2.02 2.01 0.73
H -2.75 1.00 -0.53

Bond lengths, start to saddle to product (Å; atoms in order): N2-H10 1.01, 1.13, 1.70; C4-F6 1.36, 2.32, 4.35; F6-H10 2.21, 1.37, 0.95